Computed reactant, transition state and product (gas phase, electronic energies; machine-learned potential, ±0.6 kcal/mol)

C/C=C1\NCCOC1C → C/C=C(\CC)NCC=O

Reactant (Å):
C 2.56 0.97 0.69
C 1.24 1.15 0.01
C 0.41 0.12 -0.22
N 0.73 -1.20 0.12
C -0.42 -2.08 0.31
C -1.60 -1.28 0.84
O -1.98 -0.27 -0.07
C -0.92 0.22 -0.91
C -1.32 1.61 -1.35
H 3.19 0.25 0.17
H 3.11 1.91 0.75
H 2.44 0.61 1.72
H 0.96 2.14 -0.32
H 1.41 -1.26 0.87
H -0.69 -2.55 -0.63
H -0.15 -2.87 1.01
H -1.33 -0.84 1.80
H -2.47 -1.92 0.98
H -0.87 -0.43 -1.80
H -1.35 2.28 -0.49
H -2.32 1.57 -1.78
H -0.63 2.00 -2.09

Transition state (Å), 63.9 kcal/mol above it:
C 1.72 0.40 1.59
C 0.64 0.74 0.59
C 0.57 0.17 -0.69
N 0.87 -1.23 -0.78
C -0.09 -1.98 0.14
C -1.20 -1.05 0.55
O -1.85 -0.54 -0.46
C -0.52 0.51 -1.49
C -1.18 1.85 -1.56
H 2.02 -0.64 1.54
H 2.61 1.01 1.39
H 1.39 0.61 2.60
H 0.23 1.73 0.71
H 1.81 -1.42 -0.47
H -0.50 -2.81 -0.43
H 0.43 -2.38 1.02
H -0.45 -0.08 1.05
H -1.77 -1.23 1.46
H -0.65 -0.12 -2.36
H -1.13 2.40 -0.63
H -2.23 1.72 -1.83
H -0.71 2.45 -2.34

Product (Å), at 1.9 kcal/mol:
C 1.74 0.42 1.51
C 0.34 0.72 0.99
C 0.11 0.19 -0.40
N 0.35 -1.20 -0.55
C -0.32 -2.10 0.35
C -1.81 -2.27 0.11
O -2.36 -1.90 -0.89
C -0.19 0.94 -1.47
C -0.30 2.43 -1.55
H 1.93 -0.65 1.54
H 2.49 0.88 0.87
H 1.87 0.83 2.52
H 0.16 1.79 1.00
H 0.18 -1.47 -1.51
H 0.12 -3.10 0.27
H -0.17 -1.80 1.39
H -0.41 0.30 1.67
H -2.37 -2.80 0.91
H -0.35 0.41 -2.40
H -0.13 2.92 -0.59
H -1.28 2.73 -1.90
H 0.43 2.83 -2.26

Changing bonds at start, saddle and product (Å; atoms numbered as listed): C6–H17 1.10, 1.32, 3.32; O7–C8 1.44, 1.98, 3.63; C2–H17 3.71, 1.44, 1.09